Lowest calculated barriers found (gas phase, no zero-point energy; reactants and products apart; closed-shell steps only)

reaction, reaction energy, barrier (kcal/mol)
NC(=O)PCC1CC1 -> N=C(O)PCC1CC1 | +11.7 ± 0.6 | 45.7 ± 0.6
NC(=O)PCC1CC1 -> N/C(O)=P\CC1CC1 | +16.6 ± 0.6 | 48.4 ± 0.6
NC(=O)PCC1CC1 -> N=C=O.PCC1CC1 | +16.1 ± 0.6 | 56.3 ± 0.6
NC(=O)PCC1CC1 -> N.O=C=PCC1CC1 | +23.6 ± 0.6 | 57.6 ± 0.6
NC(=O)PCC1CC1 -> N[C@@]1(O)PC[C@@H]2C[C@@H]21 | +15.5 ± 0.6 | 80.0 ± 0.6
ClCPC1CCC1 -> ClPCC1CCC1 | -18.0 ± 0.5 | 63.1 ± 0.5
ClCPC1CCC1 -> C=C.C=CPCCl | +23.1 ± 0.5 | 69.3 ± 2.1
ClCPC1CCC1 -> C1=CCC1.PCCl | +31.7 ± 0.5 | 73.3 ± 0.5
ClCPC1CCC1 -> CCCC=[PH]=CCl | +37.2 ± 0.5 | 83.1 ± 2.1
O=CCP -> OC1CP1 | +10.3 ± 0.3 | 52.3 ± 2.0
O=CCP -> C=COP | +5.9 ± 0.3 | 60.1 ± 0.3
O=CCP -> O/C=C\P | +6.0 ± 0.3 | 67.1 ± 0.3
O=CCP -> C=P.[C-]#[O+].[H][H] | +38.2 ± 0.3 | 67.2 ± 0.3
O=CCP -> C=O.C=P | +33.0 ± 0.3 | 67.7 ± 0.3
O=CCP -> C=C=O.P | +23.6 ± 0.3 | 67.8 ± 0.3
O=CCP -> C1CPO1 | +1.8 ± 0.3 | 85.2 ± 0.4
S=CC#CC(=S)Cl -> S=CC1=C(Cl)C1=S | +8.2 ± 0.5 | 37.9 ± 0.5
S=CC#CC(=S)Cl -> S=C=C=C=CSCl | +5.7 ± 0.5 | 42.6 ± 0.5
S=CC#CC(=S)Cl -> S=C=C=C(Cl)C=S | -3.5 ± 0.5 | 50.4 ± 0.5
S=CC#CC(=S)Cl -> ClC1=C=C2SC2S1 | +35.1 ± 0.5 | 67.6 ± 0.5
C=CCCP -> C=CC.C=P | +23.6 ± 0.3 | 44.7 ± 0.3
C=CCCP -> CC1CCP1 | -6.7 ± 0.3 | 47.7 ± 0.4
C=CCCP -> C1CCPC1 | -21.8 ± 0.3 | 56.5 ± 0.4
CC(=N)/C(Cl)=N\[SiH3] -> C/C(N)=C(\Cl)N=[SiH2] | +15.7 ± 0.5 | 43.9 ± 0.5
CC(=N)/C(Cl)=N\[SiH3] -> CC(=N)[C-](Cl)[NH+]=[SiH2] | +27.1 ± 0.5 | 65.6 ± 0.5
CC(=N)/C(Cl)=N\[SiH3] -> C.N#C/C(Cl)=N\[SiH3] | +13.9 ± 0.5 | 104.5 ± 0.5
CCC(=O)C#CC(=N)N -> C=C.N=C(N)C=C=C=O | +29.5 ± 0.7 | 53.1 ± 0.7
CCC(=O)C#CC(=N)N -> C#CC(=O)CC.N=C=N | +24.2 ± 0.6 | 78.9 ± 0.6
CCC(=O)C#CC(=N)N -> C=C.N=C(N)C#CC=O | +34.3 ± 0.6 | 89.6 ± 0.7
CCC(=O)C#CC(=N)N -> CCC(=O)/C=C1N=C/1N | +4.4 ± 0.6 | 92.9 ± 0.7
C#C/C(F)=C/N.C/C(S)=C/P -> C=C(/C(F)=C/N)C(P)C(C)=S | -43.1 ± 0.8 | 20.5 ± 0.8
C#C/C(F)=C/N.C/C(S)=C/P -> C[C@@]1(S)[C@H](N)C(F)=C=C[C@@H]1P | -10.0 ± 0.8 | 27.1 ± 0.8